Computed reactions, easiest found (electronic energies, gas phase; products apart; closed-shell steps only)

**COc1ccc(/C=N\CCl)cc1**

| product | reaction energy (kJ/mol) | barrier (kJ/mol) | kind |
|---|---|---|---|
| C=N/C=C1/C=CC(OC)=CC1Cl | +97 ± 4 | 140 ± 4 | [1,5] shift of a group |
| COC1=CC/C(=C\N=C/Cl)C=C1 | +79 ± 4 | 211 ± 4 | [1,5] hydrogen shift |
| COC1=C[C@@H]2[C@H](C=C1)[C@H]2/N=C\Cl | +119 ± 4 | 293 ± 9 |  |
| C=O.ClC/N=C\c1ccccc1 | +58 ± 4 | 446 ± 4 | loss of formaldehyde |

**O=C(O)/C=N\Cc1ccccc1**

| product | reaction energy (kJ/mol) | barrier (kJ/mol) | kind |
|---|---|---|---|
| OC(O)=C/N=C/c1ccccc1 | +23 ± 4 | 164 ± 4 | [1,5] hydrogen shift |
| C=NCc1ccccc1.O=C=O | -32 ± 4 | 309 ± 4 | loss of carbon dioxide |
| OC1=CN2C[C@@]3(C=CC=C[C@@H]23)O1 | +317 ± 4 | 410 ± 4 |  |

**C/C=N\CC(C)C**

| product | reaction energy (kJ/mol) | barrier (kJ/mol) | kind |
|---|---|---|---|
| C=CC.C=NCC | +112 ± 2 | 251 ± 2 | loss of propene |
| C/C=[NH+]\[CH-]C(C)C | +129 ± 2 | 294 ± 2 | [1,2] hydrogen shift |
| C[C@@H]1CN[C@H](C)C1 | -44 ± 2 | 322 ± 9 |  |

**CS/C=N\CC(F)F**

| product | reaction energy (kJ/mol) | barrier (kJ/mol) | kind |
|---|---|---|---|
| C.FC(F)/C=N/C=S | +93 ± 2 | 298 ± 2 | loss of methane |
| C.FC(F)/C=N\C=S | +97 ± 2 | 329 ± 3 | loss of methane |

**CS(=O)(=O)C/N=C\[N+](=O)[O-]**

| product | reaction energy (kJ/mol) | barrier (kJ/mol) | kind |
|---|---|---|---|
| CS(=O)(=O)C/N=C\ON=O | -49 ± 3 | 168 ± 3 | [1,2] shift of a group |
| CS(=O)([O-])=C/N=C\[N+](=O)O | +30 ± 3 | 176 ± 3 | [1,5] hydrogen shift |

**C/N=C\Cl**

| product | reaction energy (kJ/mol) | barrier (kJ/mol) | kind |
|---|---|---|---|
| Cl.[C-]#[N+]C | +71 ± 1 | 156 ± 1 | loss of hydrogen chloride |
| C#N.CCl | +29 ± 1 | 352 ± 1 | loss of chloromethane |
| C=NCCl | +16 ± 1 | 368 ± 1 | [1,3] hydrogen shift |